Calculated reactions, lowest barriers found (electronic energies, gas phase; reactants and products apart; ±3 kJ/mol)

Start: C/C(N)=C/O.C=C1CC1(O)Br

| product | barrier (kJ/mol) | reaction energy (kJ/mol) |
|---|---|---|
| C[C@@](N)(C=O)C[C@@H]1C[C@@]1(O)Br | 88 | -202 |
| C=C1CC1(O)Br.CC(=N)CO | 181 | -13 |